Computed reactions and their energies (gas phase, electronic energies; products apart; closed-shell steps only)

reaction, reaction energy (kJ/mol)
C=C(C)C(O)NC -> C=C(C)C=O.CN | 40 ± 2
C=C(C)C(O)NC -> C=C(C)/C=N/C.O | 22 ± 2
C=C(C)C(O)NC -> CN/C=C(\C)CO | 8 ± 2
C=C(C)C(O)NC -> C=N.CC(C)=CO | 75 ± 2
C=C(C)C(O)NC -> CN1C(O)C1(C)C | 40 ± 2
CCC1[SiH2][SiH2]CC(OC)=C1C -> CC[C@H]1[SiH2][Si@@H]2C[C@H](OC)[C@]12C | 67 ± 3
CCC1[SiH2][SiH2]CC(OC)=C1C -> CCC1[SiH2][SiH2]CC(=O)C1(C)C | -98 ± 3
CCC1[SiH2][SiH2]CC(OC)=C1C -> C.C=C1[SiH2][SiH2]CC(OC)=C1C | 72 ± 3
CCC1[SiH2][SiH2]CC(OC)=C1C -> CC[C@H]1[SiH2][Si@@H](C)C(OC)=C1C | -31 ± 3
CC#COC(Br)(C=N)CO -> CC(=C=O)N/C=C(/Br)CO | -95 ± 3
CC#COC(Br)(C=N)CO -> CC=C=O.N=C=C(Br)CO | -6 ± 3
CC#COC(Br)(C=N)CO -> C/C=C1/OCC(Br)(C=N)O1 | -152 ± 3
CC#COC(Br)(C=N)CO -> C[C@H]1[C]O[C@](Br)(C=N)CO1 | 69 ± 3
CC#COC(Br)(C=N)CO -> CC#CO[C@]1(Br)CO[C@@H]1N | 40 ± 3
CC1=NSN[C@H](N)[C@H]1O -> CC1=NS[N-][C@H]([NH3+])[C@H]1O | 184 ± 3
CC1=NSN[C@H](N)[C@H]1O -> CC1=NSN=CC1O.N | 51 ± 3
CC1=NSN[C@H](N)[C@H]1O -> C/C(=N/SN)C(O)C=N | 50 ± 3
CC1=NSN[C@H](N)[C@H]1O -> C[C@]12NSN[C@H](N1)[C@H]2O | 86 ± 3
FC1=C2CC2CO1 -> O=C(F)[C@@]12C[C@@H]1C2 | -162 ± 2
FC1=C2CC2CO1 -> C=C1CC1C(=O)F | -179 ± 2
CCOC1(C)COO1 -> C=O.CCOC(C)=O | -290 ± 1
CCOC1(C)COO1 -> C=C(COO)OCC | 9 ± 1